Computed reactions, easiest found (gas phase, electronic energies; products apart)

Start: O=C=C1[C@H](F)C[C@@H]1O
* O=CCC(F)C#CO, ΔE +82 ± 2 kJ/mol; barrier 180 ± 2 kJ/mol
* O=C(F)C1=CCC1O, ΔE -66 ± 2 kJ/mol; barrier 200 ± 2 kJ/mol
* O=C(O)C1=CCC1F, ΔE -87 ± 2 kJ/mol; barrier 221 ± 2 kJ/mol
* O=C=CC(F)CC=O, ΔE -54 ± 2 kJ/mol; barrier 224 ± 2 kJ/mol
* C=CO.O=C=C=CF, ΔE +126 ± 2 kJ/mol; barrier 248 ± 9 kJ/mol
* O.O=C=C1C=CC1F, ΔE +89 ± 2 kJ/mol; barrier 294 ± 2 kJ/mol
* CC(F)C(=C=O)C=O, ΔE -90 ± 2 kJ/mol; barrier 342 ± 2 kJ/mol
* O=CC1=C(F)CC1O, ΔE -4 ± 2 kJ/mol; barrier 359 ± 2 kJ/mol